Substituent effects on [R][SiH2]Cl with aniline (addition), calculated (gas phase, electronic energies; relative to separate molecules; lowest routes found; ±3 kJ/mol)

R = fluoro: F[SiH2]Cl.Nc1ccccc1 → NC1=CCC=C[C@@H]1[Si@@H](F)Cl

| R | barrier (kJ/mol) | reaction energy (kJ/mol) |
|---|---|---|
| methylthio | 166 | 2 |
| acetyl | 170 | -10 |
| 2-thienyl | 181 | -6 |
| oxiranyl | 184 | 2 |
| vinyl | 184 | 0 |
| H | 185 | 5 |
| fluoro | 185 | 1 |
| propargyl | 192 | -4 |